Isomers by computed energy, kcal/mol (gas phase, electronic energies; best shapes found)

| isomer | energy |
|---|---|
| CC(=O)CCSC=O | 0.0 |
| CC(C=O)CSC=O | 7.8 ± 0.6 |
| CC(O)/C=C/SC=O | 16.7 ± 0.6 |
| C=CC(O)CSC=O | 18.6 ± 0.6 |
| C[C@H]1O[C@@H]1CSC=O | 25.4 ± 0.6 |

---

| isomer | energy |
|---|---|
| C=CC1COCC1=O | 0.0 |
| C=CC1COC=C1O | 12.6 ± 0.3 |
| C[C@@H]1[C@H]2CO[C@@H]1C2=O | 14.2 ± 0.3 |

---

| isomer | energy |
|---|---|
| CC1=NSCC1CO | 0.0 |
| CC1=NOCC1CS | 26.7 ± 0.6 |
| C[C@]12NOC[C@H]1CS2 | 37.4 ± 0.6 |
| C=C1NOCC1CS | 45.0 ± 0.6 |
| C/C(CS)=C(/C)N=O | 47.7 ± 0.6 |
| C=C(CS)C(C)N=O | 55.7 ± 0.6 |

---

| isomer | energy |
|---|---|
| COCC(O)=[OH+] | 0.0 |
| C[OH+]CC(=O)O | 3.3 ± 0.2 |
| COCC(=O)[OH2+] | 21.6 ± 0.3 |
| C=[O+]CC(O)O | 26.8 ± 0.2 |

---

| isomer | energy |
|---|---|
| C/C=C(\F)C=O | 0.0 |
| C=CC(=O)CF | 1.9 ± 0.4 |
| C[C@H]1C(=O)[C@@H]1F | 29.2 ± 0.4 |

---

| isomer | energy |
|---|---|
| OC(=[OH+])CC(F)F | 0.0 |
| O=C([OH2+])CC(F)F | 20.0 ± 0.5 |
| OC(O)(F)C[CH+]F | 43.9 ± 0.5 |
| C=C(O)[OH+]C(F)F | 50.9 ± 0.5 |

---

| isomer | energy |
|---|---|
| CB1CNC(C)O1 | 0.0 |
| CC1(C)NCBO1 | 7.7 ± 0.5 |
| CCBOC(C)=N | 12.0 ± 0.5 |
| C[BH-]1C[NH+]=C(C)O1 | 12.2 ± 0.5 |
| C[BH-]1C=[NH+]C(C)O1 | 32.4 ± 0.5 |
| C[BH-]1CN=C(C)[OH+]1 | 43.2 ± 0.5 |
| CB1C[NH2+][C-](C)O1 | 58.6 ± 0.5 |

---

| isomer | energy |
|---|---|
| CC[C@H]1C(=O)[C@H](C)CN1C | 0.0 |
| CCC1C(O)=C(C)CN1C | 12.1 ± 0.7 |
| C/C=C/C(=O)C(C)CNC | 14.2 ± 0.7 |

---

| isomer | energy |
|---|---|
| CC1CCC(=O)CCC1=O | 0.0 |
| C=CC(=O)CCC(=O)CC | 15.2 ± 0.4 |
| C/C=C1/CCC(=O)CCO1 | 20.0 ± 0.4 |
| C/C=C(/CC)OCC=C=O | 43.7 ± 0.4 |
| CC1=C2CCC1(O)CCO2 | 71.0 ± 0.4 |

---

| isomer | energy |
|---|---|
| CC(=O)CCNS | 0.0 |
| C/C(O)=C\CNS | 10.8 ± 0.5 |
| C[C@H](O)[C@@H]1CNS1 | 15.8 ± 0.5 |